Calculated reaction path (gas phase, electronic energies; ±0.9 kcal/mol)

C#CCc1ncccc1CC(C)=O → CC1(O)C=C=Cc2ncccc2C1

Start (Å)
C 1.8 -0.3 -1.2
C 2.3 -1.5 -1.5
C 1.7 -2.6 -1.0
N 0.7 -2.6 -0.1
C 0.2 -1.4 0.2
C 0.7 -0.2 -0.4
C -1.0 -1.4 1.1
C -0.7 -0.8 2.4
C -0.4 -0.3 3.5
C 0.1 1.2 -0.0
C -1.2 1.5 -0.7
C -1.7 2.9 -0.7
O -1.8 0.6 -1.3
H 2.2 0.6 -1.7
H 3.1 -1.6 -2.2
H 2.1 -3.6 -1.2
H -1.8 -0.8 0.7
H -1.3 -2.4 1.3
H -0.1 0.2 4.4
H 0.8 2.0 -0.3
H -0.1 1.3 1.0
H -1.0 3.5 -1.2
H -1.7 3.2 0.4
H -2.7 3.0 -1.1

Saddle point (Å), 44.4 kcal/mol above the start
C 2.1 -0.4 -1.0
C 2.6 -1.6 -1.3
C 1.9 -2.8 -1.0
N 0.7 -2.7 -0.4
C 0.2 -1.5 -0.1
C 0.8 -0.3 -0.4
C -1.1 -1.5 0.6
C -1.2 -0.6 1.7
C -1.2 0.6 2.1
C 0.3 1.1 -0.1
C -1.2 1.3 0.1
C -1.7 2.7 0.5
O -1.9 0.6 -0.6
H 2.6 0.5 -1.3
H 3.6 -1.7 -1.8
H 2.2 -3.7 -1.3
H -1.8 -0.6 -0.2
H -1.7 -2.4 0.6
H -1.0 1.3 2.8
H 0.5 1.7 -1.0
H 0.9 1.5 0.8
H -1.6 3.3 -0.5
H -1.1 3.2 1.2
H -2.7 2.6 0.8

Product (Å), +7.2 kcal/mol from the start
C 2.0 -0.4 -1.0
C 2.6 -1.6 -1.3
C 2.0 -2.8 -0.9
N 0.8 -2.8 -0.2
C 0.3 -1.6 0.1
C 0.8 -0.4 -0.3
C -1.0 -1.8 0.8
C -1.4 -0.7 1.6
C -1.4 0.6 1.7
C 0.2 1.0 -0.1
C -1.2 1.3 0.4
C -1.5 2.8 0.5
O -2.1 0.8 -0.6
H 2.4 0.5 -1.3
H 3.5 -1.6 -1.8
H 2.4 -3.7 -1.1
H -2.1 -0.1 -0.6
H -1.6 -2.6 0.6
H -1.2 1.1 2.6
H 0.4 1.6 -1.0
H 0.9 1.5 0.7
H -1.3 3.3 -0.4
H -0.8 3.2 1.3
H -2.5 2.9 0.8

Bond lengths, start to saddle to product (Å; atoms in order): C7-H17 1.09, 1.36, 2.41; C9-C11 4.65, 2.05, 1.53; O13-H17 2.50, 1.25, 0.96